Calculated reactions, lowest barriers found (electronic energies, gas phase; relative to separate molecules; ±3 kJ/mol)

**FC1(Cl)C=CC1.N=CSO**
1. N[C@@H](SO)[C@H]1C=C[C@@]1(F)Cl; ΔE = -71 kJ/mol, Ea = 163 kJ/mol
2. N=CSO[C@H]1C[C@@](F)(Cl)C1; ΔE = -89 kJ/mol, Ea = 182 kJ/mol
3. N=CSO[C@@H]1CC[C@@]1(F)Cl; ΔE = -83 kJ/mol, Ea = 196 kJ/mol
4. N=CSO[C@@H]1CC[C@]1(F)Cl; ΔE = -86 kJ/mol, Ea = 208 kJ/mol